Calculated reactions, lowest barriers found (gas phase, no zero-point energy; products apart)

product, barrier, reaction energy (kcal/mol)

Reactions of CC[C@@]1(S)C=C[C@@H](S)C1
CCC1=CC=C(S)C1.S	44.3 ± 0.6	14.4 ± 0.6  (loss of hydrogen sulfide)
CC[C@]12C[C@H](S)C[C@H]1S2	55.8 ± 0.6	-7.1 ± 0.6
CCC1=CC(S)C=C1.S	57.0 ± 2.1	16.3 ± 0.6  (loss of hydrogen sulfide)
CC[C@]1(S)C[C@@H]2S[C@@H]2C1	57.4 ± 0.6	-1.3 ± 0.6
C=C.SC1=CCC(S)C1	63.2 ± 0.6	26.0 ± 0.6  (loss of ethylene)